Lowest calculated barriers found (electronic energies, gas phase; relative to separate molecules; machine-learned potential)

{"reactant": "C1=C2OC2SN1.CO/C(N)=N/N", "reactions_kcal_mol": [{"product": "CO[C@](N)(N=N)[C@]12CNS[C@H]1O2", "reaction_energy": -53.2, "barrier": 16.6, "error": 0.9, "type": "addition"}]}


{"reactant": "C=C=C=CC=O.N=CC(N)C=O", "reactions_kcal_mol": [{"product": "N=C[C@H](N)[C@H]1OCC#C[C@H]1C=O", "reaction_energy": 8.6, "barrier": 29.7, "error": 0.9, "type": "[4+2] cycloaddition"}, {"product": "N=C[C@H](N)[C@@H]1CC#C[C@@H](C=O)O1", "reaction_energy": 12.2, "barrier": 36.3, "error": 0.9, "type": "[4+2] cycloaddition"}, {"product": "CC(=C=CC=O)C(=O)C(N)C=N", "reaction_energy": -40.6, "barrier": 36.4, "error": 2.2, "type": "addition"}]}